Ring opening, calculated (electronic energies, gas phase; closed-shell steps only)

(reaction energy, barrier; kcal/mol)
CC1=CC=CCO1 → C=C/C=C\C(C)=O: 0.8 ± 0.3, 24.5 ± 0.3
N#CC1(CN)C=CN1 → N#C/C(=C\C=N)CN: -19.5 ± 0.6, 30.8 ± 0.6
CC1=C2/C(=C/[S-])[NH+]12 → CC1=C=C(C=S)N1: -16.6 ± 2.1, 1.3 ± 2.1
C/C(N)=C1\ON1C → C/N=C(\[O-])C(C)=[NH2+]: -58.0 ± 0.5, 9.7 ± 2.1
NC1C=C(F)C1=C=O → N/C=C\C(F)=C=C=O: -18.9 ± 0.6, 21.8 ± 0.6
CC1=NC(C)CN1 → C=[NH+][C-](C)/N=C/C: 47.0 ± 0.5, 80.0 ± 2.1